Easiest reactions found, calculated (electronic energies, gas phase; products apart; machine-learned potential, ±0.8 kcal/mol)

**CC(=O)CCC(=N)OCC#N**

| product | barrier (kcal/mol) | reaction energy (kcal/mol) |
|---|---|---|
| CC1(O)CCC(OCC#N)=N1 | 51.9 | -4.3 |
| CC(=O)CCC#N.N#CCO | 60.0 | 11.7 |
| C=C(O)CCC(=N)OCC#N | 70.2 | 12.2 |
| CC1(O)CC=C(OCC#N)N1 | 73.0 | 10.8 |
| CC(=O)CC=C=N.N#CCO | 86.8 | 39.7 |
| C.N#CCOC(=N)CC=C=O | 89.5 | 29.2 |